Calculated reactions (gas phase, electronic energies; reactants and products apart)

C#CCC1CC[CH:1]=[CH:2]1.COC(C=[CH2:4])=[CH2:3] → C#CC[C@H]1CC[C@@H:1]2[C@H:2]1[CH2:3]C(OC)=C[CH2:4]2 ([4+2] cycloaddition): formed C1–C4, C2–C3; ΔE -39.6 ± 0.6 kcal/mol, Ea = 27.5 ± 0.6 kcal/mol

C#CCC1C[CH2:2]C=[CH:1]1.C=C(OC)[CH:3]=[CH2:4] → C#CC[C@H]1C[CH:2]=C[C@H:1]1[C@@H:3](C(=C)OC)[CH3:4] (addition): broken C2–H5; formed C1–C3, H5–C4; ΔE -21.1 ± 0.6 kcal/mol, Ea = 38.9 ± 0.6 kcal/mol

CN(C)[CH:4]=[CH2:3].N[CH:2]1C=[CH:1]CC1 → CN(C)[C@H:4]([C@H:1]1C=[C:2](N)CC1)[CH3:3] (addition): broken C2–H5; formed C1–C4, H5–C3; ΔE -23.9 ± 0.8 kcal/mol, Ea = 41.1 ± 0.8 kcal/mol

CN(C)[CH:4]=[CH2:3].ClC[CH:2]1C=[CH:1]CC1 → CN(C)[C@@H:4]([C@@H:1]1C=[C:2](CCl)CC1)[CH3:3] (addition): broken C2–H5; formed C1–C4, H5–C3; ΔE -20.1 ± 0.8 kcal/mol, Ea = 38.2 ± 0.9 kcal/mol

CN(C)[CH:4]=[CH2:3].S[CH:2]1C=[CH:1]CC1 → CN(C)[CH2:4][CH2:3][CH:1]1C=[C:2](S)CC1 (addition): broken C2–H5; formed C1–C3, H5–C4; ΔE -21.1 ± 0.8 kcal/mol, Ea = 40.8 ± 0.8 kcal/mol

CN(C)[CH:4]=[CH2:3].SC1C[CH2:2]C=[CH:1]1 → CN(C)[C@@H:4]([C@H:1]1C=[CH:2]C[C@H]1S)[CH3:3] (addition): broken C2–H5; formed C1–C4, H5–C3; ΔE -16.5 ± 0.8 kcal/mol, Ea = 41.9 ± 0.8 kcal/mol

CN(C)[CH:3]=[CH2:2].SC1CCC=[CH:1]1 → CN(C)[C@H:3]([C:1]1=CCC[C@H]1S)[CH3:2] (addition): broken C1–H4; formed C1–C3, H4–C2; ΔE -21.4 ± 0.8 kcal/mol, Ea = 65.2 ± 0.8 kcal/mol

BrC1C[CH2:2]C=[CH:1]1.CN(C)[CH:4]=[CH2:3] → CN(C)[C@@H:4]([C@H:1]1C=[CH:2]C[C@H]1Br)[CH3:3] (addition): broken C2–H5; formed C1–C4, H5–C3; ΔE -17.2 ± 0.8 kcal/mol, Ea = 39.0 ± 0.8 kcal/mol

Br[CH:2]1C=[CH:1]CC1.CN(C)[CH:4]=[CH2:3] → CN(C)[C@H:4]([C@H:1]1C=[C:2](Br)CC1)[CH3:3] (addition): broken C2–H5; formed C1–C4, H5–C3; ΔE -18.0 ± 0.8 kcal/mol, Ea = 41.2 ± 0.8 kcal/mol

Br[CH:2]1C=[CH:1]CC1.CN(C)[CH:4]=[CH2:3] → CN(C)[C@H:4]([C@@H:1]1C=[C:2](Br)CC1)[CH3:3] (addition): broken C2–H5; formed C1–C4, H5–C3; ΔE -17.7 ± 0.8 kcal/mol, Ea = 41.8 ± 0.8 kcal/mol

C1=[CH:1]CC[CH2:2]1.CN(C)[CH:4]=[CH2:3] → CN(C)[C@H:4]([C@H:1]1C=[CH:2]CC1)[CH3:3] (addition): broken C2–H5; formed C1–C4, H5–C3; ΔE -19.6 ± 0.7 kcal/mol, Ea = 40.7 ± 0.7 kcal/mol

CN(C)[CH:4]=[CH2:3].[SiH3][CH:2]1C=[CH:1]CC1 → CN(C)[C@@H:4]([C@@H:1]1C=[C:2]([SiH3])CC1)[CH3:3] (addition): broken C2–H5; formed C1–C4, H5–C3; ΔE -22.5 ± 0.8 kcal/mol, Ea = 34.5 ± 0.8 kcal/mol

CN(C)[CH:4]=[CH2:3].[SiH3][CH:2]1C=[CH:1]CC1 → CN(C)[CH2:4][CH2:3][CH:1]1C=[C:2]([SiH3])CC1 (addition): broken C2–H5; formed C1–C3, H5–C4; ΔE -22.1 ± 0.8 kcal/mol, Ea = 39.2 ± 0.8 kcal/mol

C1=CC([SiH3:1])CC1.C=[CH:2][N:3](C)C → C=[CH2:2].C[N:3](C)[SiH2:1]C1C=CCC1 (exchange): broken Si1–H4, C2–N3; formed Si1–N3, H4–C2; ΔE -17.0 ± 0.8 kcal/mol, Ea = 55.0 ± 0.8 kcal/mol

C[N:4](C=[CH2:3])[CH3:5].[SiH3]C1CC[CH:1]=[CH:2]1 → C/[N:4]=C/[CH2:3][C@H:2]1[C@@H]([SiH3])CC[C@H:1]1[CH3:5] (two become one): broken N4–C5; formed C1–C5, C2–C3; ΔE -29.6 ± 0.8 kcal/mol, Ea = 76.3 ± 2.1 kcal/mol

C=[CH:3]N(C)C.[SiH3]C1CC[CH:1]=[CH:2]1 → C=[C:3](N(C)C)[C@@H:2]1[C@@H]([SiH3])CC[CH2:1]1 (addition): broken C3–H4; formed C1–H4, C2–C3; ΔE -20.9 ± 0.8 kcal/mol, Ea = 91.9 ± 0.8 kcal/mol

C([CH:1]1C=CCC1)#[CH:2].CN(C)[CH:4]=[CH2:3] → CN(C)[CH2:4][CH2:3][CH:2]=C=[C:1]1C=CCC1 (addition): broken C1–H5; formed C2–C3, H5–C4; ΔE -25.5 ± 0.9 kcal/mol, Ea = 30.3 ± 0.9 kcal/mol

C#CC1C[CH2:2]C=[CH:1]1.CN(C)[CH:4]=[CH2:3] → C#C[C@H]1C[CH:2]=C[C@@H:1]1[CH2:3][CH2:4]N(C)C (addition): broken C2–H5; formed C1–C3, H5–C4; ΔE -20.6 ± 0.8 kcal/mol, Ea = 41.4 ± 0.9 kcal/mol